Isomers, calculated energies in kJ/mol (electronic energies, gas phase; best shapes found; machine-learned potential, ±2 kJ/mol)

isomer,energy
CCO/C(C)=N/NC,0
CCOC(C)/N=N/C,28
C=NNC(C)OCC,30

isomer,energy
CC(C)=C1CCSC1,0
C=CC1(C(C)C)CS1,63
C=CC(CS)=C(C)C,67
CC1(C)CC=C1CS,97